Computed reactions and their energies (gas phase, electronic energies; products apart; closed-shell steps only; ±3 kJ/mol)

Start: CC/C(C)=C(\Cl)SCN
* C=N.CCC(C)C(=S)Cl, ΔE = +87 kJ/mol
* CCC(C)(CN)C(=S)Cl, ΔE = -5 kJ/mol  ([1,3] shift of a group)
* C=N.CC/C(C)=C(/S)Cl, ΔE = +106 kJ/mol

* * *

Start: CS/C=C(/C)C1CC1
* C=CC/C(C)=C\SC, ΔE = -27 kJ/mol
* C.CC(C=S)=C1CC1, ΔE = +89 kJ/mol  (loss of methane)

* * *

Start: C[C@@H]1CSC[C@@](Br)(CN)C1
* Br.CC1CSC=C(CN)C1, ΔE = +73 kJ/mol  (loss of hydrogen bromide)
* Br.CC1C=C(CN)CSC1, ΔE = +83 kJ/mol  (loss of hydrogen bromide)
* Br.CC1CSC/C(=C\N)C1, ΔE = +64 kJ/mol  (loss of hydrogen bromide)
* C=C(C)CC(Br)(CN)CS, ΔE = +71 kJ/mol